Calculated reactions (gas phase, electronic energies)

C[Si@@H]1N[C@@H]1F
→ C[SiH](F)C=N: barrier 25.0 ± 0.4 kcal/mol
→ C/[SiH]=[NH+]\[CH-]F: barrier 44.0 ± 2.0 kcal/mol
→ C[SiH]1C=N1.F: barrier 44.7 ± 0.4 kcal/mol
→ C=[SiH]C(N)F: barrier 62.1 ± 0.3 kcal/mol

---

N/C(Cl)=C/C#CCCO
→ C=C=C/C=C(/N)Cl.C=O: barrier 48.7 ± 0.6 kcal/mol
→ Cl.N=C=CC#CCCO: barrier 50.7 ± 0.6 kcal/mol
→ N=C(Cl)CC#CCCO: barrier 65.3 ± 0.6 kcal/mol
→ C=CC#C/C=C(/N)Cl.O: barrier 68.5 ± 0.6 kcal/mol
→ N/C(Cl)=C/C=C1\CCO1: barrier 80.8 ± 0.7 kcal/mol

---

CC(O)C(=C=C=O)CO
→ C=O.CC(O)C#CC=O: barrier 51.5 ± 0.4 kcal/mol
→ CC=O.O=CC#CCO: barrier 51.7 ± 0.4 kcal/mol
→ C=CO.O=CC#CCO: barrier 62.1 ± 0.4 kcal/mol
→ CC1OC(O)=C=C1CO: barrier 62.6 ± 0.4 kcal/mol
→ CC(O)C1=C=C(O)OC1: barrier 65.2 ± 0.4 kcal/mol
→ CC1OC(=O)C=C1CO: barrier 72.1 ± 0.4 kcal/mol
→ C.O=C=C=C(C=O)CO: barrier 91.5 ± 0.4 kcal/mol

---

O/C(Cl)=C1/SC1Cl
→ [OH+]=C(Cl)/C([S-])=C\Cl: barrier 22.2 ± 2.1 kcal/mol
→ Cl.O=C(Cl)C1=CS1: barrier 36.6 ± 0.5 kcal/mol
→ Cl.O=C=C1SC1Cl: barrier 51.9 ± 0.5 kcal/mol
→ OC(Cl)(Cl)C1=CS1: barrier 57.9 ± 0.5 kcal/mol

---

C#COCCC(O)C=O
→ C=C=O.C=CC(O)C=O: barrier 35.0 ± 0.4 kcal/mol
→ O[C@@H]1C=C2OCC[C@@H]1O2: barrier 50.5 ± 0.4 kcal/mol
→ O=C=C[C@@H]1OCC[C@H]1O: barrier 56.7 ± 0.5 kcal/mol
→ O=CC1CCO[C]CO1: barrier 60.9 ± 0.4 kcal/mol
→ C#COC=C.O/C=C\O: barrier 65.5 ± 0.4 kcal/mol
→ C#COCCC=O.[C-]#[O+].[H][H]: barrier 69.2 ± 0.4 kcal/mol
→ C#COCC.O=CC=O: barrier 99.3 ± 0.4 kcal/mol

---

NC[C@@H](N)C[C@@H](N)F
→ F.N[C@@H]1CN[C@H](N)C1: barrier 37.9 ± 0.6 kcal/mol
→ F.N=CCC(N)CN: barrier 40.9 ± 0.6 kcal/mol
→ F.N/C=C/C(N)CN: barrier 47.7 ± 0.6 kcal/mol
→ N.NC/C=C/C(N)F: barrier 73.3 ± 0.6 kcal/mol
→ C=C(N)CC(N)F.N: barrier 78.6 ± 0.6 kcal/mol
→ CC(N)F.N=CCN: barrier 105.0 ± 0.6 kcal/mol
→ CC(N)CN.N=CF: barrier 108.3 ± 0.6 kcal/mol
→ C=N.NCCC(N)F: barrier 111.2 ± 0.6 kcal/mol
→ NC(N)CCC(N)F: barrier 114.9 ± 0.6 kcal/mol